Loss of hydrogen chloride, calculated barrier and reaction energy (gas phase, no zero-point energy; products apart; closed-shell steps only; from a machine-learned potential, ±0.5 kcal/mol)

barrier, reaction energy in kcal/mol
CC#C/C(Cl)=C\Cl → CC#CC#CCl.Cl: 75.5, 31.8
C=COC(C)(Cl)Cl → C=COC(=C)Cl.Cl: 43.8, 21.2
O=C1CC(Cl)C(=O)O1 → Cl.O=C1C=CC(=O)O1: 62.7, 12.2
C[C@H](Cl)[C@@H](CN)N=O → C/C=C(/CN)N=O.Cl: 53.6, 14.1
C[C@]1(Br)S[C@@]1(O)Cl → CC1(Br)SC1=O.Cl: 38.1, 5.6
CC(C)(F)C(=N)C(C)(O)Cl → CC(C)(F)C(C)(O)C#N.Cl: 74.3, 5.0